Computed reactions, easiest found (gas phase, no zero-point energy; products apart; ±0.7 kcal/mol)

Reactant: CS[BH-]1OC(=[OH+])OC1(C)C
Product: CSB(OC(=O)O)C(C)C
Reaction energy: -28 kcal/mol
Barrier: 22 kcal/mol

Reactant: CS[BH-]1OC(=[OH+])OC1(C)C
Product: CSB1OC(O)OC1(C)C
Reaction energy: -16 kcal/mol
Barrier: 41 kcal/mol

Reactant: CS[BH-]1OC(=[OH+])OC1(C)C
Product: C=C(C)BSC.O=C(O)O
Reaction energy: 19 kcal/mol
Barrier: 54 kcal/mol

Reactant: C/C=C(\N)SC(C=O)=C(C)C
Product: CC(C)=C1SC(=N)[C@H](C)[C@@H]1O
Reaction energy: -18 kcal/mol
Barrier: 34 kcal/mol

Reactant: C/C=C(\N)SC(C=O)=C(C)C
Product: C/C=C1\NC(O)C(=C(C)C)S1
Reaction energy: -10 kcal/mol
Barrier: 36 kcal/mol

Reactant: C/C=C(\N)SC(C=O)=C(C)C
Product: CC(C)=C=COC(C)C(N)=S
Reaction energy: 10 kcal/mol
Barrier: 48 kcal/mol

Reactant: C/C=C(\N)SC(C=O)=C(C)C
Product: CC(C)=C(S)C=O.CC=C=N
Reaction energy: 27 kcal/mol
Barrier: 57 kcal/mol

Reactant: CC(C)(F)CN(N)S
Product: CC(C)(F)CN([NH3+])[S-]
Reaction energy: 19 kcal/mol
Barrier: 29 kcal/mol

Reactant: CC(C)(F)CN(N)S
Product: CC(C)=CN(N)S.F
Reaction energy: 16 kcal/mol
Barrier: 59 kcal/mol

Reactant: CC(C)(F)CN(N)S
Product: C=C(C)CN(N)S.F
Reaction energy: 18 kcal/mol
Barrier: 61 kcal/mol

Reactant: CC(C)(F)CN(N)S
Product: CC(C)(F)/C=N/S.N
Reaction energy: -13 kcal/mol
Barrier: 69 kcal/mol